Ring closure (ring of 4): 6 computed examples (gas phase, electronic energies; closed-shell steps only; from a machine-learned potential)

barrier, reaction energy in kcal/mol
- CC1CCC=C1C=O → C[C@H]1CC[C@H]2OC=C12: 59.5 ± 0.3, 41.3 ± 0.3
- C=C(O)/C(C=O)=C/CC → CCC1CC(O)=C1C=O: 34.2 ± 0.4, -1.1 ± 0.4
- C=C(OC)C(O)=C=C=O → COC1=C(O)C(=C=O)C1: 48.8 ± 0.4, 13.9 ± 0.4
- C=C1/C(=C/CBr)OBC1C#N → N#C[C@H]1BOC2=C1C[C@@H]2CBr: 55.8 ± 0.8, 25.5 ± 0.8
- [BH3-]O[N+](=O)/C=C/C1CO1 → [BH3-]O[N+]1=C[C@H]([C@@H]2CO2)O1: 43.9 ± 0.6, 18.8 ± 0.6
- C=C1SC(F)(Br)/C1=C/C → C[C@H]1CC2=C1[C@@](F)(Br)S2: 70.2 ± 0.7, 37.9 ± 0.6